Partners for O=C1C=C(c2cccs2)C(=O)O1: lowest computed barriers found (gas phase, no zero-point energy; relative to separate molecules; ±1.1 kcal/mol)

barrier and reaction energy in kcal/mol
1,3-butadiene → O=C1OC(=O)[C@]2(c3cccs3)CC=CC[C@H]12   16.1   -35.4
acetic acid → CC(=O)O[C@H]1C(=O)OC(=O)[C@@H]1c1cccs1   35.4   -2.4
cyclopentadiene → O=C1OC(=O)[C@H]2C1=C1SC=C[C@H]1[C@@H]1CC=C[C@H]21   22.5   -21.5
silane → O=C1C/C(=C2/SC=CC2[SiH3])C(=O)O1   34.9   -12.9
hydroxylamine → O=C1OC(O)(NO)C=C1c1cccs1   36.0   -6.0